Partners for FC(F)c1ccco1: lowest computed barriers found (gas phase, electronic energies; relative to separate molecules; from a machine-learned potential, ±3 kJ/mol)

barrier and reaction energy in kJ/mol
ozone → FC(F)[C@]12OC=C[C@H]1OOO2   22   -191
dimethylborane → CB(C)C1CC=C(C(F)F)O1   58   -65
cyclopentadiene → FC(F)[C@]12C=C[C@H](O1)[C@H]1C=CC[C@H]12   87   -54
methanethiol → CSC1(C(F)F)C=CCO1   158   -20
hydrogen sulfide → FC(F)[C@H]1C=C[C@H](S)O1   165   -16
boron trifluoride → FB(F)[C@H]1C=CO[C@]1(F)C(F)F   172   120